Computed reactions, easiest found (gas phase, no zero-point energy; products apart; closed-shell steps only)

reaction, barrier, reaction energy (kJ/mol)
N[C@@]12CCC[C@]1(Br)SC2 -> C=C(N)CCCC(=S)Br | 244 ± 3 | 72 ± 3
N[C@@]12CCC[C@]1(Br)SC2 -> C=S.NC1=C(Br)CCC1 | 252 ± 9 | 124 ± 3
N[C@@]12CCC[C@]1(Br)SC2 -> N=C1CCCC(Br)SC1 | 352 ± 3 | 16 ± 3